Computed barriers for different R in [R]C1=CC(=O)NC1=O with hydroxylamine (addition) (gas phase, no zero-point energy; relative to separate molecules; closed-shell steps only; lowest routes found; ±0.8 kcal/mol)

R = trimethylsilyl: C[Si](C)(C)C1=CC(=O)NC1=O.NO → C[Si](C)(C)C1=CC(O)(ON)NC1=O

| R | barrier relative to R = H (kcal/mol) | reaction energy (kcal/mol) |
|---|---|---|
| H | 0.0 | -1.3 |
| cyano | 0.5 | -4.1 |
| trimethylsilyl | 0.9 | -1.6 |
| allyl | 1.1 | -1.6 |
| chloro | 1.7 | -2.3 |
| methylthio | 2.6 | 0.8 |
(R = H: 38.3 kcal/mol)